Calculated relative energies of isomers, kcal/mol (gas phase, electronic energies; best shapes found; machine-learned potential, ±0.5 kcal/mol)

isomer,energy
COCC1(C)CSNO1,0.0
COC/C(C)=C\SNO,11.5
COCC(C)/C=[S+]\N[O-],37.6

isomer,energy
C=CNC1=CC=CCC1,0.0
C=CNC1=CCCC=C1,2.2
C=CNC1=CC[C@H]2C[C@@H]12,12.5
C=CN[C@H]1[C@@H]2C=CC[C@@H]21,16.2
N=CCC1C=C=CCC1,41.7

isomer,energy
C#Cc1cn[nH]n1,0.0
C#Cc1cnn[nH]1,3.4
C=C=C1C=NN=N1,23.3

isomer,energy
O=C(S)CC(F)F,0.0
OC(=S)CC(F)F,2.3
O=C(S)C(F)CF,10.5
O/C(S)=C/C(F)F,17.8

isomer,energy
CC(=O)CCC=S,0.0
CC(=O)C/C=C/S,3.2
C=C1CCC(S)O1,4.7
C=C(S)CCC=O,7.7
C=C(O)CCC=S,13.3

isomer,energy
C=C(O)/C(N)=C/F,0.0
CC(F)C(N)=C=O,0.8
NC1=C(O)CC1F,5.5
N=C=C(O)CCF,16.2